Loss of methylamine: 7 computed examples (electronic energies, gas phase; products apart; closed-shell steps only; machine-learned potential, ±3 kJ/mol)

barrier, reaction energy in kJ/mol
- C=CC(O)(C#CC(C)C)NC → C=CC(=O)C#CC(C)C.CN: 159, 27
- C=C=C1SCC(NC)S1 → C=C=C1SC=CS1.CN: 281, 85
- CNC(C)(C)CC(C)(Cl)CF → C=C(C)CC(C)(Cl)CF.CN: 289, 68
- CNC1(CO)CC1 → CN.OC=C1CC1: 480, 118
- C/N=N/C(C)CCNC → C=CC(C)/N=N/C.CN: 295, 86
- C/N=C(/P)CN → CN.CN=C=P: 377, 69
- CN[C@]1(C)N[C@]1(C)[SiH](C)C → C=C1NC1(C)[SiH](C)C.CN: 315, 125